Isomers by computed energy, kJ/mol (gas phase, no zero-point energy; best shapes found; machine-learned potential, ±3 kJ/mol)

isomer,energy
CNC1SCCOC1=O,0
C=CSC(NC)C(=O)O,21
C/N=C\C(=O)OCCS,44
C=COC(=O)C(S)NC,50
CNC1=C(O)OCCS1,60
CNC(C=O)SCC=O,75
CN[C@@H]1O[C@@]12OCCS2,115

---

isomer,energy
C=C1[C@@H]2CNC[Si@H]1N(C)[C@H]2C,0
C=C1[C@@H]2CNC[SiH2][C@@H]2CN1C,47
C=C1[SiH2]CNCC1/C(C)=N/C,82
C=NC[SiH2]C(=C)C/C(C)=N/C,142
C=C=[SiH]CNC/C=C(/C)NC,291

---

isomer,energy
O=C1OC[C@@]2(Cl)C[C@@H]12,0
O=C=CC/C(Cl)=C/O,77
O=C=C=C(CO)CCl,153
O=C=C1CC1(Cl)CO,164
OC#CC/C(Cl)=C/O,203
OC#CC/C(Cl)=C\O,225
OC1=C2CC2(Cl)CO1,226
O=C1OC[C@@]2(Cl)C[C@H]12,248

---

isomer,energy
CCNN(C)C#CC(N)F,0
CC/N=[N+](C)\[C-]=C\C(N)F,24
CC/N=[N+](C)/[C-]=C/C(N)F,71

---

isomer,energy
O=C/C=N\C(=S)Cl,0
S=c1occn1Cl,32
S=C1OC[C]N1Cl,176

---

isomer,energy
C/C=C(\F)C(=O)CNOCN,0
C/C=C(\F)C1(OCN)CNO1,76
CC[C@@]1(F)N2C[C@@]1(OCN)O2,150